Easiest reactions found, calculated (gas phase, electronic energies; reactants and products apart; from a machine-learned potential)

**CCCC=C=O.c1c[nH]cn1**
1. CCC[C@@H]1C(=O)[C@H]2C=N[C@@H]1N2; activation energy 37 ± 1 kcal/mol   ΔE -8 ± 1 kcal/mol  ([4+2] cycloaddition)
2. CCCCC(=O)C1C=NC=N1; activation energy 39 ± 1 kcal/mol   ΔE -12 ± 1 kcal/mol  (addition)
3. CCCC#COC1CN=CN1; activation energy 51 ± 1 kcal/mol   ΔE 29 ± 1 kcal/mol  (addition)
4. CCC/C=C(\O)n1ccnc1; activation energy 52 ± 1 kcal/mol   ΔE -15 ± 1 kcal/mol  (addition)
5. CCCCC(=O)c1c[nH]cn1; activation energy 54 ± 1 kcal/mol   ΔE -34 ± 1 kcal/mol  (addition)

**CC(=C=O)c1ccccc1.c1c[nH]cn1**
1. C[C@@H](C(=O)[C@@H]1C=NC=N1)c1ccccc1; activation energy 41 ± 1 kcal/mol   ΔE -10 ± 1 kcal/mol  (addition)
2. CC(=C=O)[C@@]12C=CC=C[C@@H]1[C@H]1N=C[C@@H]2N1; activation energy 45 ± 1 kcal/mol   ΔE 32 ± 1 kcal/mol  ([4+2] cycloaddition)

**CC(=C=O)CCO.c1c[nH]cn1**
1. C[C@@H](CCO)C(=O)[C@@H]1C=NC=N1; activation energy 38 ± 1 kcal/mol   ΔE -13 ± 1 kcal/mol  (addition)
2. C/C(CCO)=C(/O)n1ccnc1; activation energy 43 ± 1 kcal/mol   ΔE -19 ± 1 kcal/mol  (addition)
3. O=C=C(CCO)CC1N=CCN1; activation energy 68 ± 1 kcal/mol   ΔE 5 ± 1 kcal/mol  (addition)

**C=CC(=C)C.CC(=C=O)CC#N**
1. CC(=C=O)CC1=NCC=C(C)C1; activation energy 31 ± 1 kcal/mol   ΔE -25 ± 1 kcal/mol  ([4+2] cycloaddition)
2. C=C[C@@]1(C)CC(=O)[C@@]1(C)CC#N; activation energy 31 ± 2 kcal/mol   ΔE -27 ± 1 kcal/mol  ([2+2] cycloaddition)
3. C=C(C)[C@@H]1CC(=O)[C@@]1(C)CC#N; activation energy 33 ± 2 kcal/mol   ΔE -28 ± 1 kcal/mol  ([2+2] cycloaddition)

**C=CC(=C)C.O=C=CCc1cccs1**
1. CC1=CCC(Cc2cccs2)C(=O)C1; activation energy 31 ± 1 kcal/mol   ΔE -50 ± 1 kcal/mol  ([4+2] cycloaddition)

**C=CC(=C)C.O=C=CCCC(=O)O**
1. CC1=CCC(=O)C(CCC(=O)O)C1; activation energy 36 ± 1 kcal/mol   ΔE -49 ± 1 kcal/mol  ([4+2] cycloaddition)

**C=CC(=C)C.C=CCC(C)=C=O**
1. C=CC[C@@]1(C)C[C@@H](C(=C)C)C1=O; activation energy 33 ± 2 kcal/mol   ΔE -28 ± 1 kcal/mol  ([2+2] cycloaddition)

**C=CC(=C)C.CC(=O)CC=C=O**
1. CC(=O)C/C=C1\CC(C)=CCO1; activation energy 29 ± 1 kcal/mol   ΔE -25 ± 1 kcal/mol  ([4+2] cycloaddition)
2. CC1=CCOC(C)(CC=C=O)C1; activation energy 30 ± 1 kcal/mol   ΔE -21 ± 1 kcal/mol  ([4+2] cycloaddition)

**C=CC(=C)C.O=C=CCB(O)O**
1. C=C[C@@]1(C)CC(=O)[C@@H]1CB(O)O; activation energy 22 ± 1 kcal/mol   ΔE -28 ± 1 kcal/mol  ([2+2] cycloaddition)
2. C=CC(C)(C)C(=O)/C=C/B(O)O; activation energy 37 ± 1 kcal/mol   ΔE -23 ± 1 kcal/mol  (addition)
3. C=C(C)C(C)OC#CCB(O)O; activation energy 48 ± 1 kcal/mol   ΔE 14 ± 1 kcal/mol  (addition)
4. C=CC(C)COC#CCB(O)O; activation energy 57 ± 1 kcal/mol   ΔE 17 ± 1 kcal/mol  (addition)
5. C=CC(C)COB(O)CC=C=O; activation energy 64 ± 1 kcal/mol   ΔE -4 ± 1 kcal/mol  (addition)

**CS.O=C=CCc1ccc(F)cc1**
1. CSC(=O)CCc1ccc(F)cc1; activation energy 39 ± 1 kcal/mol   ΔE -37 ± 1 kcal/mol  (addition)

**CC(=C=O)[Si](C)(C)C.CS**
1. CSC(=O)C(C)[Si](C)(C)C; activation energy 35 ± 1 kcal/mol   ΔE -30 ± 1 kcal/mol  (addition)
2. CSC(C)[Si](C)(C)C.[C-]#[O+]; activation energy 47 ± 1 kcal/mol   ΔE -13 ± 1 kcal/mol
3. CO/C(S)=C(/C)[Si](C)(C)C; activation energy 86 ± 1 kcal/mol   ΔE 1 ± 1 kcal/mol

**CC(=O)CC(C)=C=O.CS**
1. CSC(=O)C(C)CC(C)=O; activation energy 32 ± 1 kcal/mol   ΔE -37 ± 1 kcal/mol  (addition)
2. CSC(C)(O)CC(C)=C=O; activation energy 36 ± 1 kcal/mol   ΔE -11 ± 1 kcal/mol  (addition)